Calculated relative energies of isomers, kcal/mol (gas phase, no zero-point energy; best shapes found; from a machine-learned potential, ±0.6 kcal/mol)

| isomer | energy |
|---|---|
| C#C[C@]1(F)C[C@H](C)NS1 | 0.0 |
| C=CCC1(F)SNC1=C | 4.2 |
| C#CC(F)(CC=C)SN | 13.8 |
| C=CCC=C=C(F)SN | 16.0 |
| C=C1C[C-]2[S+](N)C2(F)C1 | 30.4 |

---

| isomer | energy |
|---|---|
| CCC1=NCCN(C=O)C1=O | 0.0 |
| O=CN1CCN=C2CCOC21 | 18.8 |
| O=CN1C=C(CCO)N=CC1 | 22.6 |
| C1=N[C@]23CCO[C@H]2N(C1)CO3 | 37.2 |
| C1=N[C@]23CCO[C@@H]2N(C1)CO3 | 51.4 |
| O[C@H]1N2CC=N[C@@]13CCO[C@@H]23 | 54.8 |

---

| isomer | energy |
|---|---|
| OCNC1CC1 | 0.0 |
| OCCC1CN1 | 1.0 |
| ONCC1CC1 | 30.6 |

---

| isomer | energy |
|---|---|
| C=C(PC)C(C)=O | 0.0 |
| C=C(O)/C(C)=P\C | 10.6 |
| C=C(O)C(=C)PC | 11.3 |
| CPC1=C(O)CC1 | 15.1 |
| CPC1(C)CC1=O | 23.3 |
| C=[PH]=C(C)C(=C)O | 45.2 |